Loss of chloride, calculated (gas phase, electronic energies; relative to separate molecules; closed-shell steps only; machine-learned potential, ±0.7 kcal/mol)

(barrier; kcal/mol)
C[C@H]1N(C)C[C@@H](Cl)C1(C)C → CC1[NH+](C)C=CC1(C)C.[Cl-]: 58.4
CO[C@H]1C[C@@]12C[C@]2(C)Cl → C/[O+]=C/CC1=C(C)C1.[Cl-]: 60.1
CNC.O=C(O)CCC(=O)Cl → C[NH2+]C.O=C1CCC(=O)O1.[Cl-]: 39.0
CC(=O)C(N)(O)Cl → CC(=O)C([NH3+])=O.[Cl-]: 34.9
CC#CCC(=O)Cl.CN(C)C → CC#CC=C=O.C[NH+](C)C.[Cl-]: 42.3
CN(C)C.O=C(Cl)CS → C[NH+](C)C.O=C=CS.[Cl-]: 38.9